Loss of hydrogen sulfide: 10 computed examples (electronic energies, gas phase; products apart, ions in contact; closed-shell steps only)

(barrier, reaction energy; kJ/mol)
C=C[C@@](N)(N[C@@H](C)S)ON>>C=CC(N)(/N=C/C)ON.S  182 ± 3  62 ± 3
CCC(C)(F)CNCS>>C=NCC(C)(F)CC.S  168 ± 3  67 ± 3
[NH3+]CS>>C=[NH2+].S  151 ± 1  61 ± 1
C=C/C(CCN)=C(\O)S>>C=CC(=C=O)CCN.S  226 ± 3  67 ± 3
CC[C@@H](Cl)[C@](C)(O)S>>CCC(Cl)C(C)=O.S  198 ± 2  39 ± 2
CS/C(O)=C(\C)C(C)S>>C=C/C(C)=C(\O)SC.S  263 ± 9  78 ± 3
CC(C)=C1N=NSC1S>>C=C(C)c1csnn1.S  154 ± 3  6 ± 3
C/C=C1/CC1NNS>>C/C=C1/CC1N=N.S  139 ± 2  7 ± 2
C=CN(C)CC(C)S>>C=CN(C)/C=C/C.S  290 ± 3  66 ± 2
CC(=O)C(=N)C(N)S>>CC(=O)C(=N)C=N.S  212 ± 2  69 ± 2